Easiest reactions found, calculated (gas phase, electronic energies; reactants and products apart; machine-learned potential, ±0.4 kcal/mol)

From FCC1=C(S)C1
- CC(=C=S)CF: reaction energy -30.9 kcal/mol; barrier 50.1 kcal/mol
- F/C=C1\CC1=S.[H][H]: reaction energy 28.3 kcal/mol; barrier 54.1 kcal/mol
- C=C1CC1(F)S: reaction energy -9.4 kcal/mol; barrier 60.5 kcal/mol
- FCC1=CC1=S.[H][H]: reaction energy 23.7 kcal/mol; barrier 65.7 kcal/mol

---

From C=C1CBN1.CC(C)(Br)CBr
- C=C(C)NBC(Br)C(C)(C)Br: reaction energy -31.1 kcal/mol; barrier 53.3 kcal/mol
- Br.CC(C)(Br)C/C=C1/CBN1: reaction energy -4.6 kcal/mol; barrier 66.8 kcal/mol
- C=C(CCC(C)(C)Br)NBBr: reaction energy -52.2 kcal/mol; barrier 71.3 kcal/mol